[1,3] hydrogen shift: 25 computed examples (gas phase, electronic energies; closed-shell steps only)

(barrier; kcal/mol)
C=C1CC1C(P)=S → C=C1C/C1=C(\P)S: 59.3 ± 0.5
B/C=C(\O)OC(C)C → BCC(=O)OC(C)C: 39.2 ± 0.6
CNCCCCN=S → CNCCC/C=N/S: 54.0 ± 2.1
CC(=C=NO)C(C)(C)CN → C/C(=C\N=O)C(C)(C)CN: 60.3 ± 0.7
CCC(C)C/C=C(\C)S → CCC(C)CCC(C)=S: 54.7 ± 0.6
NC1NN=C(S)O1 → NC1NNC(=S)O1: 36.1 ± 0.5
C=CC(C)(N=C)C(C)=O → C=CC(C)(N=C)C(=C)O: 72.0 ± 0.6
CS(=O)CC=[N+]=[N-] → [CH2-][S+](O)CC=[N+]=[N-]: 50.8 ± 0.5
C=C(N)C(C)(O)CF → CC(=N)C(C)(O)CF: 64.4 ± 0.6
CCC(C)C(=O)C1[BH2-][S+]1C → CCC(C)/C(O)=C1\[BH2-][S+]1C: 70.3 ± 0.7
C=C=C(C)N(CS)SO → C=C=C(C)[NH+](C[S-])SO: 46.8 ± 0.6
CO/C(CF)=C(\N)S → CO/C(CF)=C(\[NH3+])[S-]: 33.4 ± 0.6
CN/C(C)=C/CCOC → C/N=C(\C)CCCOC: 62.5 ± 0.6
CC(=N)C/C(C)=C\O → CC(=N)CC(C)C=O: 67.4 ± 0.6
C=C(S)C(C)=C=C=O → CC(=S)C(C)=C=C=O: 58.7 ± 0.6
OC1=C=CCC=N1 → O=C1C=CCC=N1: 15.0 ± 0.5
CCC1=C(NC)NCC1 → CCC1=C([N-]C)[NH2+]CC1: 55.0 ± 0.6
C[C@@H]1CO[C@H](Cl)C1=O → CC1=C(O)C(Cl)OC1: 78.8 ± 0.6
Cc1c[nH]cc1O → CC1=CNCC1=O: 67.3 ± 0.5
N#C/C=C(\N)[O-] → N#C[CH-]C(=N)O: 40.2 ± 0.4
CCC(O)/C(C)=C(/N)O → CCC(O)/C(C)=C(/[NH-])[OH2+]: 64.8 ± 0.6
CC(N)(N)C(F)C=O → CC(N)(N)/C(F)=C\O: 74.2 ± 0.6
CC1NCC(O)=[O+][SiH-]1 → C[C@@H]1NC[C@@H](O)[O+]=[Si-]1: 5.0 ± 0.6
CC(N)=C=S → C=C(N)C=S: 56.5 ± 0.3
CSCC[C@@H](C)O[Si@H](C)C=O → CSCCC(C)O/[Si](C)=C/O: 67.5 ± 0.8